Computed reactions and barriers (gas phase, no zero-point energy; products apart; closed-shell steps only)

CC[C:1](CC(C)(C)C=O)([F:2])[SiH3:3] → CC[CH:1](CC(C)(C)C=O)[SiH2:3][F:2] (rearrangement): broken C1-F2, Si3-H4; formed C1-H4, F2-Si3; activation energy 39.4 ± 0.8 kcal/mol, ΔE -51.7 ± 0.8 kcal/mol

CC[C:1](CC(C)(C)C=O)([F:2])[SiH3:3] → CC[C:1](CC(C)(C)C=O)=[SiH2:3].[FH:2] (loss of hydrogen fluoride): broken C1-F2, Si3-H4; formed F2-H4; activation energy 71.7 ± 0.8 kcal/mol, ΔE +27.9 ± 0.8 kcal/mol

CCC(F)(CC(C)(C)[CH:2]=[O:3])[SiH3:1] → CC[C@]1(F)CC(C)(C)[C@H:2]([OH:3])[SiH2:1]1 (rearrangement): broken Si1-H4; formed Si1-C2, O3-H4; activation energy 74.6 ± 0.8 kcal/mol, ΔE -10.0 ± 0.8 kcal/mol

CCC(F)([SiH3])[CH2:1][C:2](C)(C)[CH:3]=O → CCC(F)([SiH3])[CH:1]=[C:2](C)C.O=[CH2:3] (loss of formaldehyde): broken C1-H4, C2-C3; formed C3-H4; activation energy 77.9 ± 0.8 kcal/mol, ΔE +28.9 ± 0.8 kcal/mol

CCC(F)([SiH3])C[C:1](C)([CH3:2])[CH:3]=O → CCC(F)([SiH3])C[C:1](C)=[C:3]=O.[CH4:2] (loss of methane): broken C1-C2, C3-H4; formed C2-H4; activation energy 88.5 ± 0.8 kcal/mol, ΔE +19.9 ± 0.8 kcal/mol

---

Cc1cn[c:1](=O)[o:2]c1 → C/C(C=[O:2])=C/N=[C:1]=O (ring opening): broken C1-O2; activation energy 11.1 ± 0.6 kcal/mol, ΔE +3.7 ± 0.6 kcal/mol

Cc1coc(=O)[n:2][cH:1]1 → Cc1coc(=O)[nH+:2][c-:1]1 ([1,2] hydrogen shift): broken C1-H3; formed N2-H3; activation energy 83.4 ± 0.6 kcal/mol, ΔE +32.0 ± 0.6 kcal/mol

---

CC[CH:1]([CH2:2]C)[CH2:3]C(C)=[S:4] → CC(=[CH2:3])[SH:4].CC/[CH:1]=[CH:2]/C (fragmentation): broken C1-C3, C2-H5; formed S4-H5; activation energy 49.9 ± 0.6 kcal/mol, ΔE +25.9 ± 0.6 kcal/mol

CCC(C[CH3:1])C[C:2](=S)[CH3:3] → CCC1C[CH2:1][C:2](=S)C1.[CH4:3] (loss of methane): broken C1-H4, C2-C3; formed C1-C2, C3-H4; activation energy 85.1 ± 0.6 kcal/mol, ΔE +2.9 ± 0.6 kcal/mol

CC(=S)C[CH:2]([CH2:1]C)[CH2:3]C → CC(=S)C/[CH:2]=[CH:1]/C.C[CH3:3] (loss of ethane): broken C1-H4, C2-C3; formed C3-H4; activation energy 119.5 ± 0.6 kcal/mol, ΔE +21.4 ± 0.6 kcal/mol

---

CC(C)(CC[C:2]#[C:1]C)[NH2:3] → CC1(C)CC/[C:2](=[CH:1]/C)[NH:3]1 (rearrangement): broken N3-H4; formed C1-H4, C2-N3; activation energy 80.2 ± 2.1 kcal/mol, ΔE -27.6 ± 0.6 kcal/mol

CC#CC[CH2:1][C:2](C)(C)[NH2:3] → CC#CC[CH3:1].C[C:2](C)=[NH:3] (fragmentation): broken C1-C2, N3-H4; formed C1-H4; activation energy 100.3 ± 0.6 kcal/mol, ΔE +15.4 ± 0.6 kcal/mol

CC#CCC[C:1](C)([CH3:2])[NH2:3] → CC#CCC[C:1](C)=[NH:3].[CH4:2] (loss of methane): broken C1-C2, N3-H4; formed C2-H4; activation energy 100.5 ± 0.6 kcal/mol, ΔE +12.8 ± 0.6 kcal/mol

---

C[C:2]1([O:3][CH2:4]C)CCSC1=[CH2:1] → C[C:2]1=C([CH3:1])SCC1.C[CH:4]=[O:3] (loss of acetaldehyde): broken C2-O3, C4-H5; formed C1-H5; activation energy 45.6 ± 0.7 kcal/mol, ΔE +4.2 ± 0.7 kcal/mol

C=C1SC[CH2:1][C:2]1(C)[O:3]CC → C=C1SC[CH:1]=[C:2]1C.CC[OH:3] (loss of ethanol): broken C1-H4, C2-O3; formed O3-H4; activation energy 65.2 ± 0.7 kcal/mol, ΔE +11.7 ± 0.7 kcal/mol

C=C1SCCC1(C)[O:1][CH2:2][CH3:3] → C=C1SCCC1(C)[OH:1].[CH2:2]=[CH2:3] (loss of ethylene): broken O1-C2, C3-H4; formed O1-H4; activation energy 69.3 ± 0.7 kcal/mol, ΔE +19.4 ± 0.7 kcal/mol

CCOC1(C)C(=[CH2:1])[S:2][CH2:3][CH2:4]1 → CCOC(C)(C([CH3:1])=[S:2])[CH:4]=[CH2:3] (rearrangement): broken S2-C3, C4-H5; formed C1-H5; activation energy 80.5 ± 0.7 kcal/mol, ΔE +18.5 ± 0.7 kcal/mol

CC1(OC[CH3:3])CCS[C:2]1=[CH2:1] → C[C@@]12CCS[C@:2]1([CH3:1])[CH2:3]CO2 (rearrangement): broken C3-H4; formed C1-H4, C2-C3; activation energy 94.7 ± 0.7 kcal/mol, ΔE -19.0 ± 0.7 kcal/mol

---

c1c[o:2][nH:3]c1=[O:1] → C(/C=C1/[O:1][NH:3]1)=[O:2] ([1,5] shift of a group): broken O2-N3; formed O1-N3; activation energy 48.5 ± 0.5 kcal/mol, ΔE +43.4 ± 0.4 kcal/mol

O=c1[cH:1]c[o:2][nH:3]1 → O=C1[CH:1](C=[O:2])[NH:3]1 ([1,3] shift of a group): broken O2-N3; formed C1-N3; activation energy 48.9 ± 2.0 kcal/mol, ΔE +2.9 ± 0.5 kcal/mol

c1cc(=[O:1])[nH:2]o1 → c1cc([OH:1])[n:2]o1 ([1,3] hydrogen shift): broken N2-H3; formed O1-H3; activation energy 49.3 ± 0.4 kcal/mol, ΔE -4.9 ± 0.4 kcal/mol

c1o[nH]c(=[O:1])[cH:2]1 → C1=[C:2]=C([OH:1])NO1 ([1,3] hydrogen shift): broken C2-H3; formed O1-H3; activation energy 77.4 ± 0.4 kcal/mol, ΔE +49.2 ± 0.4 kcal/mol